Isomers, calculated energies in kJ/mol (gas phase, no zero-point energy; best shapes found; machine-learned potential)

| isomer | energy |
|---|---|
| COC1(C)COCS1 | 0 |
| COC1COCSC1 | 11 ± 2 |
| COCOCC(C)=S | 58 ± 2 |
| CO/C(C)=C\OCS | 78 ± 2 |

---

| isomer | energy |
|---|---|
| CCSC1=NCCN(C)N1 | 0 |
| C=NC(=S)N(CC)N(C)C | 73 ± 3 |
| C=N/C(=N\N(C)C)SCC | 92 ± 3 |
| C/C=[S+]\C(=N/C)[N-]N(C)C | 266 ± 9 |
| C/C=[S+]/C(=N\C)[N-]N(C)C | 270 ± 3 |